Isomers by computed energy, kJ/mol (gas phase, electronic energies; best shapes found; from a machine-learned potential, ±2 kJ/mol)

| isomer | energy |
|---|---|
| COC1=NCC(C)C1 | 0 |
| C/N=C1\CC(C)CO1 | 16 |
| C=CC/C(=N\C)OC | 95 |
| C/N=C(/OC)C1CC1 | 113 |
| C=N[C@]1(OC)C[C@@H]1C | 163 |

---

| isomer | energy |
|---|---|
| NC1=CC(=O)CN1 | 0 |
| N=C(N)/C=C\C=O | 83 |
| N=C(N)/C=C1\CO1 | 196 |